Computed reactions and their energies (electronic energies, gas phase; products apart; from a machine-learned potential)

Reactions of C=C=C(C=O)/C(C)=C/C

| product | reaction energy (kJ/mol) | kind |
|---|---|---|
| C=C1C(C=O)=C(C)C1C | -27 ± 2 | ring closure (ring of 4) |
| C#C/C(C=O)=C(/C)CC | 7 ± 2 | [1,5] hydrogen shift |


Reactions of CNC1CN1OCS

| product | reaction energy (kJ/mol) | kind |
|---|---|---|
| C=NC(NC)OCS | -174 ± 2 |  |
| C=S.CNC1CN1O | 87 ± 2 |  |
| CNC1=NC1.OCS | -69 ± 2 |  |
| C/N=C\CNOCS | -36 ± 2 |  |


Reactions of CC(CN)OC(=S)CBr

| product | reaction energy (kJ/mol) | kind |
|---|---|---|
| C=CCN.O=C(S)CBr | 78 ± 3 |  |
| C/C=C/N.O=C(S)CBr | 52 ± 3 |  |
| CC(CN)O/C(S)=C/Br | 68 ± 3 | [1,3] hydrogen shift |


Reactions of CCOc1ccc(Cl)o1

| product | reaction energy (kJ/mol) | kind |
|---|---|---|
| C=C.O=C1CC=C(Cl)O1 | 33 ± 3 | loss of ethylene |
| CCC1C=C(Cl)OC1=O | -82 ± 3 | [1,3] shift of a group |
| CCO/C(Cl)=C\C=C=O | 53 ± 3 |  |
| Cl[C@H]1C=C[C@]2(CCO2)O1 | 38 ± 3 |  |
| CCOC=C=CC(=O)Cl | 76 ± 3 |  |
| CCOC(=O)C=C=CCl | 39 ± 3 |  |


Reactions of CNC(N)C1=CC1

| product | reaction energy (kJ/mol) | kind |
|---|---|---|
| C=N.NC=C1CC1 | 5 ± 2 |  |
| [CH2-]/C=C1\C(N)[NH+]1C | 76 ± 2 |  |
| CN.N=CC1=CC1 | 62 ± 2 | loss of methylamine |
| C/N=C/N.C1=CC1 | 49 ± 2 |  |
| C/N=C/C1=CC1.N | 35 ± 2 | loss of ammonia |
| C/N=C\C1=CC1.N | 44 ± 2 | loss of ammonia |
| CN1C(N)C12CC2 | -31 ± 2 |  |


Reactions of C[Si@]12CCN[C@H]1[C@@H](S)[C@]2(N)S

| product | reaction energy (kJ/mol) | kind |
|---|---|---|
| C[Si@]12CCN[C@H]1[C@@H](S)[C@]2([NH3+])[S-] | 52 ± 3 | [1,3] hydrogen shift |
| C[Si@]12CCN[C@H]1[C@@H](S)C2=N.S | 73 ± 3 | loss of hydrogen sulfide |
| C[Si@]1(S)CCN[C@H]1/C=C(/N)S | -107 ± 3 |  |
| C[Si@]1([C@@](N)(S)C=S)CCNC1 | -9 ± 3 |  |
| C=[Si]1CCN[C@H]1[C@@H](S)[C@H](N)S | 112 ± 3 |  |